Isomers, calculated energies in kcal/mol (gas phase, no zero-point energy; best shapes found)

| isomer | energy |
|---|---|
| FC1(Cl)C=NCC1 | 0 |
| N[C@@H]1C=C[C@@]1(F)Cl | 23 ± 1 |
| FC1(Cl)[CH-][NH+]=CC1 | 32 ± 1 |
| F[C@@]1(Cl)C[C@H]2N[C@H]21 | 33 ± 1 |
| C[C@@](F)(Cl)[C@H]1C=N1 | 33 ± 1 |

| isomer | energy |
|---|---|
| O=NP(CC/C=C/F)O[SiH3] | 0 |
| O=NP1CC[C@@H](O[SiH3])[C@H]1F | 0 |
| [O-][NH+]=P1=C(F)C(O[SiH3])CC1 | 29 ± 2 |

| isomer | energy |
|---|---|
| CC(C)C1(Cl)CC=CO1 | 0 |
| CC(C)C(Cl)/C=C\C=O | 6 ± 1 |
| CC(C)/C(Cl)=C\CC=O | 7 ± 1 |

| isomer | energy |
|---|---|
| C=C(C)CC(N)C(=O)O | 0 |
| C=C1CO[C@@H](O)[C@H](N)C1 | 17 ± 1 |
| C=C(CO)CC(N)C=O | 28 ± 1 |
| C=C(CO)C/C(N)=C/O | 30 ± 1 |
| C=C(C)COC(O)C=N | 33 ± 1 |

| isomer | energy |
|---|---|
| O=C=CC1=CCCB(O)O1 | 0 |
| O=C=C=C1CCCB(O)O1 | 9 ± 1 |
| O=C=C1CC12CCB(O)O2 | 23 ± 1 |
| O=BCCCC(=O)C=C=O | 23 ± 1 |
| O=C=C=C=CCCB(O)O | 30 ± 1 |
| O=C1C#COB(O)CCC1 | 35 ± 1 |
| C=CCC(=C=C=O)OBO | 36 ± 1 |

| isomer | energy |
|---|---|
| PN1C=NSC1 | 0 |
| P=NC/C=N/S | 26 ± 2 |
| P=NC/C=N\S | 26 ± 2 |
| PN1C/C1=N\S | 42 ± 2 |
| PN1CC1N=S | 52 ± 2 |

| isomer | energy |
|---|---|
| C=CC1=NOC(NC)C1=O | 0 |
| C=C/C(=N/O)C(=O)/C=N\C | 18 ± 1 |
| C=CC(N=O)C(=O)/C=N/C | 31 ± 1 |

| isomer | energy |
|---|---|
| ClC1=C=CCC/C=C/C1 | 0 |
| C=CCCC#CC(=C)Cl | 1 ± 1 |
| ClC1=C=C2CCC2CC1 | 8 ± 1 |

| isomer | energy |
|---|---|
| O=CC1=CN=CCC1 | 0 |
| O=C=C1CCC=NC1 | 9 ± 1 |
| C=CN1CC(=C)C1=O | 13 ± 1 |
| [C-]#[N+]CC(=C=O)CC | 27 ± 1 |
| O=C1[C@H]2CC=NC[C@@H]12 | 29 ± 1 |
| O[C]C1=CN=CCC1 | 50 ± 1 |

| isomer | energy |
|---|---|
| O=CC1C=P1 | 0 |
| O=CC1=PC1 | 2 ± 1 |
| O=C=C=CP | 10 ± 1 |
| O=CC1=[PH]=C1 | 11 ± 1 |
| O/C=C1C=P/1 | 16 ± 1 |
| C1=PC12CO2 | 31 ± 1 |
| C1C2=P13OC23 | 34 ± 1 |